[1,3] hydrogen shift, calculated (gas phase, electronic energies; closed-shell steps only; ±0.5 kcal/mol)

barrier, reaction energy in kcal/mol
CCC(N)(S)S | CCC([NH3+])([S-])S | 30.3 | +18.5
C/C(O)=C(/CC(C)F)NCS | C/C(O)=C(/CC(C)F)[NH2+]C[S-] | 33.5 | +21.1
NC/C=C/C(=O)O | NCC=C=C(O)O | 76.6 | +44.2
C/N=C(\C)C(=O)S | C/N=C(\C)C(O)=S | 34.7 | +0.8
O=C(O)/C=C\S | OC(O)=C=CS | 78.1 | +46.7
CS(=O)(=O)CS(=O)(=O)O | C=S(=O)(O)CS(=O)(=O)O | 66.6 | +43.9
OC1=C(CCl)CCCN1 | [O-]C1=C(CCl)CCC[NH2+]1 | 39.2 | +18.4
CO/C(=C/Br)CF | CO/C(=C\F)CBr | 76.3 | -0.1
O=C(O)/C=C\B(O)O | OB(O)C=C=C(O)O | 84.4 | +41.3
COC[OH+]Cc1ccc(Cl)cc1 | C[OH+]COCc1ccc(Cl)cc1 | 23.6 | -4.0
NC1NC1=C(Br)Br | [NH3+]C1[N-]C1=C(Br)Br | 47.2 | +32.0